Addition, calculated reaction energy and barrier (gas phase, electronic energies; relative to separate molecules; closed-shell steps only; from a machine-learned potential)

(reaction energy, barrier; kcal/mol)
C1C2=C1C2.SC1=CCSC1 → S=C1CSC[C@H]1[C@@]12C[C@@H]1C2: -81 ± 1, -2 ± 1
C/C(S)=C/CO.O=C=C=CN=O → C=C(S)C(CO)C(O)=C=CN=O: -18 ± 2, 15 ± 2
CC1=C(N)OC1.NSC1=CCN1 → C[C@]1([C@]2(SN)CCN2)COC1=N: -48 ± 1, 17 ± 1
BrC1=CC1Br.FC(=S)C[SiH3] → F/C(=C/[SiH3])S[C@]1(Br)C[C@@H]1Br: -34 ± 1, 23 ± 1
C=C(S)C(C)F.P/C=C\CC=S → C[C@H](F)C(=S)C[C@H](P)CCC=S: -25 ± 1, 27 ± 1
C#CCNNC.C=NC/C=C/C → C=NCC(C=C=CNNC)CC: -29 ± 1, 37 ± 1
C=C(F)C(C)Cl.SC1=COPC1 → C[C@H](Cl)[C@](C)(F)[C@@H]1OPC=C1S: -28 ± 1, 40 ± 1
CB(O)C(C)=O.OC1C=C(Br)C1 → CB(O)[C@H](C)O[C@@]1(Br)C=C(O)C1: -15 ± 1, 41 ± 1
C=C(CC)CF.C=C=NC(=O)Br → CC/C(=C\F)CC/C=N\C(=O)Br: -34 ± 1, 41 ± 1
Fc1cnc(Cl)[nH]1.O=CONCO → O=CONCO[C@]1(F)C=N[C@@H](Cl)N1: -6 ± 1, 55 ± 1